Calculated reaction path (electronic energies, gas phase; machine-learned potential, ±3 kJ/mol)

C=CC(OC(C)=O)c1cccs1 → CC(=O)OC/C=C/c1cccs1 ([3,3] sigmatropic shift)

22
reactant, positions in Å
C 2.837 -0.176 -0.677
C 1.765 -0.060 0.101
C 0.380 0.071 -0.454
O -0.377 -1.122 -0.111
C -0.277 -2.142 -0.989
O 0.324 -2.079 -2.030
C -0.996 -3.356 -0.479
C -0.367 1.238 0.104
C -0.442 1.670 1.401
C -1.285 2.802 1.555
C -1.833 3.208 0.372
S -1.329 2.219 -0.926
H 2.744 -0.186 -1.754
H 3.829 -0.267 -0.257
H 1.855 -0.071 1.179
H 0.430 0.132 -1.539
H -1.882 -3.075 0.082
H -1.252 -3.997 -1.316
H -0.325 -3.896 0.187
H 0.080 1.192 2.216
H -1.474 3.293 2.497
H -2.497 4.038 0.196

22
transition state, 166 kJ/mol above the reactant
C 2.476 -0.705 -0.988
C 1.740 0.129 -0.189
C 0.605 0.692 -0.776
O -0.571 -1.013 -0.989
C 0.048 -2.103 -0.794
O 1.203 -2.362 -1.231
C -0.653 -3.172 0.013
C -0.337 1.523 -0.073
C -0.491 1.710 1.284
C -1.522 2.621 1.594
C -2.137 3.114 0.471
S -1.477 2.460 -0.953
H 2.421 -0.608 -2.060
H 3.280 -1.304 -0.594
H 1.843 0.101 0.886
H 0.590 0.754 -1.854
H -1.410 -2.735 0.658
H -1.141 -3.862 -0.675
H 0.072 -3.739 0.593
H 0.107 1.199 2.022
H -1.801 2.906 2.597
H -2.942 3.828 0.418

22
product, -18 kJ/mol relative to the reactant
C 1.839 -1.007 -0.825
C 1.155 0.039 -0.011
C 0.280 0.899 -0.548
O -0.329 -2.031 -1.950
C 0.220 -2.696 -1.110
O 1.355 -2.326 -0.483
C -0.267 -4.023 -0.610
C -0.424 1.942 0.180
C -0.413 2.252 1.520
C -1.243 3.355 1.841
C -1.875 3.872 0.742
S -1.463 3.016 -0.675
H 1.684 -0.835 -1.887
H 2.902 -1.051 -0.608
H 1.385 0.067 1.047
H 0.063 0.814 -1.607
H -0.941 -3.845 0.227
H -0.820 -4.521 -1.400
H 0.557 -4.640 -0.263
H 0.166 1.704 2.248
H -1.367 3.748 2.837
H -2.556 4.704 0.698

Bond lengths, start to saddle to product (Å; atoms in order): C3–O4 1.45, 2.08, 3.30; C1–O6 3.43, 2.10, 1.45


C[C@H]1CNC(=O)[C@H](C)C1 → C[C@H]1CN=C(O)[C@H](C)C1 ([1,3] hydrogen shift)

22
reactant, positions in Å
C -2.209 0.056 0.208
C -1.128 -0.722 -0.534
C -0.599 0.047 -1.735
N 0.242 1.156 -1.311
C 1.004 1.226 -0.186
O 1.792 2.142 -0.017
C 0.781 0.162 0.879
C 2.099 -0.193 1.553
C 0.061 -1.077 0.353
H -3.089 0.184 -0.423
H -2.516 -0.472 1.111
H -1.863 1.047 0.498
H -1.567 -1.647 -0.913
H -1.425 0.453 -2.319
H -0.036 -0.631 -2.382
H 0.451 1.881 -1.977
H 0.141 0.651 1.621
H 2.773 -0.674 0.843
H 1.923 -0.884 2.376
H 2.587 0.699 1.933
H -0.262 -1.691 1.196
H 0.767 -1.680 -0.226

22
transition state, 180 kJ/mol above the reactant
C -2.226 0.037 0.196
C -1.147 -0.750 -0.541
C -0.640 0.011 -1.768
N 0.272 1.070 -1.376
C 0.891 1.128 -0.231
O 1.628 2.186 -0.229
C 0.757 0.153 0.889
C 2.109 -0.168 1.513
C 0.036 -1.094 0.367
H -3.109 0.159 -0.432
H -2.529 -0.478 1.107
H -1.879 1.033 0.470
H -1.585 -1.686 -0.896
H -1.475 0.451 -2.315
H -0.127 -0.672 -2.450
H 1.022 2.166 -1.411
H 0.136 0.645 1.643
H 2.768 -0.633 0.780
H 1.981 -0.861 2.344
H 2.591 0.736 1.877
H -0.299 -1.698 1.212
H 0.753 -1.699 -0.196

22
product, +43 kJ/mol relative to the reactant
C -2.260 -0.006 0.223
C -1.188 -0.813 -0.504
C -0.687 -0.083 -1.747
N 0.203 1.042 -1.482
C 0.803 1.109 -0.370
O 1.612 2.171 -0.129
C 0.735 0.165 0.800
C 2.117 -0.134 1.373
C 0.009 -1.112 0.390
H -3.148 0.103 -0.398
H -2.554 -0.496 1.153
H -1.906 0.995 0.467
H -1.629 -1.758 -0.829
H -1.530 0.300 -2.323
H -0.155 -0.780 -2.401
H 1.557 2.718 -0.922
H 0.154 0.681 1.570
H 2.754 -0.595 0.617
H 2.024 -0.830 2.206
H 2.606 0.769 1.725
H -0.299 -1.659 1.284
H 0.710 -1.754 -0.153

Changing bonds at start, saddle and product (Å; atoms numbered as listed): N4–H16 1.01, 1.33, 2.23; O6–H16 2.39, 1.33, 0.96